Calculated relative energies of isomers, eV (gas phase, no zero-point energy; best shapes found; ±0.019 eV)

CC#CC(=S)Cl  0.00
CC1=C(Cl)C1=S  0.31
C=C1C(S)=C1Cl  1.16
CC1=C2SC12Cl  1.74
CC1=C(Cl)[C]S1  1.85